Ring closure (ring of 5): 12 computed examples (gas phase, electronic energies; machine-learned potential)

(reaction energy, barrier; eV)
CCC(=C=S)/C(C)=C\N>>CCC1=C([S-])[NH2+]C=C1C  -0.08 ± 0.03  0.36 ± 0.03
C=[N+](C)Cc1ccc(Cl)cc1>>CN1CC2=C[CH+]C(Cl)=CC2C1  1.47 ± 0.03  1.98 ± 0.03
C=[N+](C)Cc1ccc(C(F)(F)F)cc1>>CN1CC2=C[CH+]C(C(F)(F)F)=CC2C1  1.50 ± 0.04  2.00 ± 0.04
CC1(OC=C=O)C=N1>>CC12C=[N+]1C([O-])=CO2  0.83 ± 0.09  0.91 ± 0.09
C=[N+](C)Cc1ccccc1>>CN1CC2=C[CH+]C=CC2C1  1.35 ± 0.03  1.88 ± 0.03
C=[N+](C)CCN>>CN1CC[NH2+]C1  -0.09 ± 0.02  0.17 ± 0.02
C=[N+](C)Cc1ccco1>>CN1CC2=[O+]C=CC2C1  1.37 ± 0.03  1.99 ± 0.03
C=[N+](C)Cc1ccc(C#N)cc1>>CN1CC2=C[CH+]C(C#N)=CC2C1  1.60 ± 0.04  2.06 ± 0.04
C=[N+](C)CS(C)=O>>CN1CO[S+](C)C1  -0.19 ± 0.02  0.03 ± 0.02
C=C([SiH3])N=C=C=C(C)F>>C/C(F)=C1\[C]N=C([SiH3])C1  0.86 ± 0.09  2.07 ± 0.03
C=[N+](C)Cc1cccs1>>CN1CC2=[S+]C=CC2C1  1.09 ± 0.03  1.87 ± 0.03
C=[N+](C)CC(N)=O>>CN1COC(=[NH2+])C1  0.20 ± 0.02  0.28 ± 0.02